Substitution at carbon, calculated (electronic energies, gas phase; relative to the pair in contact; products in contact; closed-shell steps only)

reaction energy, barrier in kcal/mol
CP(C)CS(=O)(=O)Cl.[Br-] → CP(C)CBr.O=S([O-])Cl: -3.4 ± 0.8, 23.8 ± 0.6
CSCS(=O)(=O)Cl.[Br-] → CSCBr.O=S([O-])Cl: -5.2 ± 0.7, 19.7 ± 0.6
N#Cc1ccc(CS(=O)(=O)Cl)cc1.[Cl-] → N#Cc1ccc(CCl)cc1.O=S([O-])Cl: -12.7 ± 1.0, 17.1 ± 1.0
O=S(=O)(Cl)C[SiH3].[Br-] → O=S([O-])Cl.[SiH3]CBr: -1.7 ± 0.5, 19.6 ± 0.5
CS(=O)(=O)Cl.O=N[O-] → CON=O.O=S([O-])Cl: -17.7 ± 0.6, 17.4 ± 0.6
O=S(=O)(Cl)CCCl.[N-]=[N+]=[N-] → [Cl-].[N-]=[N+]=NCCS(=O)(=O)Cl: -13.8 ± 0.7, 18.9 ± 0.7
COC(=O)CS(=O)(=O)Cl.[Cl-] → C=S(=O)([O-])Cl.COC(=O)Cl: 28.8 ± 0.7, 37.4 ± 0.7
O=S(=O)(Cl)COC(F)(F)F.[Br-] → O=S(=O)(Cl)CBr.[O-]C(F)(F)F: 0.3 ± 0.8, 57.0 ± 0.8
C=[O+]C.O=S(=O)(Cl)Cc1cccs1 → C=O.C[O+]=S(=O)(Cl)Cc1cccs1: 9.6 ± 0.9, 54.1 ± 0.9
CC(=O)[O-].O=S(=O)(Cl)Cc1ccccc1 → C=S(=O)([O-])Cl.CC(=O)Oc1ccccc1: 23.0 ± 1.1, 58.9 ± 1.1
NCCS(=O)(=O)Cl.[Br-] → NCCBr.O=S([O-])Cl: -7.0 ± 0.7, 20.6 ± 0.6